Computed reactions, easiest found (electronic energies, gas phase; relative to the pair in contact; products in contact; ±3 kJ/mol)

Reactions of C=CCBr.C=[N+]([O-])[O-]
  C=CCC[N+](=O)[O-].[Br-]   ΔE = -190 kJ/mol   barrier 38 kJ/mol
  C=CCO[N+](=C)[O-].[Br-]   ΔE = -71 kJ/mol   barrier 53 kJ/mol
  C=C=C.C=[N+]([O-])O.[Br-]   ΔE = 38 kJ/mol   barrier 108 kJ/mol

Reactions of C=[N+]([O-])[O-].NCC1CS1
  NCC([S-])CC[N+](=O)[O-]   ΔE = -107 kJ/mol   barrier 57 kJ/mol
  C=[N+]([O-])O.N/C=C/C[S-]   ΔE = 75 kJ/mol   barrier 125 kJ/mol
  C[N+](=O)[O-].N/C=C/C[S-]   ΔE = 14 kJ/mol   barrier 139 kJ/mol